Isomers, calculated energies in kcal/mol (gas phase, no zero-point energy; best shapes found)

O=C(Br)C=[N+]([O-])[O-]  0.0
O=[N+]([O-])/C([O-])=C/Br  19.2 ± 0.5
[O-]C(Br)=C=[N+]([O-])O  43.5 ± 0.5

---

CC(C)(C)[SH+]CB(O)O  0.0
C[SH+]C(C)(C)CB(O)O  0.7 ± 0.6
CC(C)C[SH+]CB(O)O  4.3 ± 0.6

---

CC1CN=C/C(=N\S)C1  0.0
CC1CNC=C(N=S)C1  4.6 ± 2.1
C[C@@H]1CN[C@@H]2SN=C2C1  9.5 ± 2.1
CC1C=C(N[S-])C=[NH+]C1  28.0 ± 2.1
CC1C=C([N-]S)C=[NH+]C1  35.3 ± 2.1

---

CC(=S)C(C)(O)CF  0.0
CS/C(C)=C(/O)CF  5.3 ± 0.6
C=C([SH+]C)[C-](O)CF  81.2 ± 0.6

---

C=CC(=C=C(Br)CC)C=O  0.0
CCC(Br)C#C/C=C\C=O  0.2 ± 0.7
CCC(Br)=C=C=C/C=C\O  10.3 ± 0.7
CCC(Br)=C=C=C/C=C/O  13.0 ± 0.7
CCC(Br)=C=C1C=CC1O  19.7 ± 0.7
CC/C(Br)=C\C1=C(O)C=C1  33.1 ± 0.7
CC/C(Br)=C(/O)C1=CC=C1  34.5 ± 0.7
C[C@@H]1C(Br)=C1C1=CC[C@@H]1O  35.6 ± 0.7

---

CN[C@@H](O)O[C@@H](Cl)C(N)=S  0.0
CN[C@@H]1O[C@@H](Cl)[C@](N)(S)O1  3.2 ± 0.7
CN[C@@H](O)O[C@@H](Cl)C(=N)S  11.1 ± 0.7
C[NH+]1C(O)OC(Cl)C1(N)[S-]  14.8 ± 0.7

---

C/C=C(/C)P(C)C(=O)[SiH3]  0.0
C/P=C(\C)C(C)C(=O)[SiH3]  2.8 ± 0.6
C=C[C@@]1(C)P(C)[C@]1(O)[SiH3]  14.3 ± 0.6
C/C=C(/C)P(C)C(O)=[SiH2]  25.8 ± 0.6

---

CC(N)(CSC=O)C(N)=S  0.0
CC(N)(CS)C(=S)NC=O  5.9 ± 0.7
C[C@@]1(N)CS[C@]1(S)NC=O  13.0 ± 0.7

---

N[SiH](C=O)CCF  0.0
N[C@@H](CF)[Si@H]1CO1  25.2 ± 0.5
NC(CF)[SiH2]C=O  32.6 ± 0.5
O[C@@H]1N[C@@H](CF)[SiH2]1  42.0 ± 0.5
NC(CF)/[SiH]=C/O  59.3 ± 0.5

---

C/C(=C(/O)C(C)C)N(C)C  0.0
C=CC[C@@H](O)[C@H](C)N(C)C  8.7 ± 0.7
C[C@@H]1C[C@@]1(O)[C@H](C)N(C)C  10.3 ± 0.7